Calculated reaction energies (gas phase, electronic energies; products apart)

reactant: C=C(C#N)C(C)=O
product: CC1=C(C#N)CO1
reaction energy: 22 ± 1 kcal/mol

reactant: C=C(C#N)C(C)=O
product: C=C(O)C(=C)C#N
reaction energy: 9 ± 1 kcal/mol

reactant: C=C(C#N)C(C)=O
product: CC1(C#N)CC1=O
reaction energy: 26 ± 1 kcal/mol

reactant: C=C(C#N)C(C)=O
product: C=C=C=NC(C)=O
reaction energy: 39 ± 1 kcal/mol

reactant: C=C(C#N)C(C)=O
product: C=C=C=N.C=C=O
reaction energy: 69 ± 1 kcal/mol

reactant: C=C(C#N)C(C)=O
product: C=C=O.C=CC#N
reaction energy: 29 ± 1 kcal/mol

reactant: C=C(C#N)C(C)=O
product: CC(=O)C1=CC1=N
reaction energy: 51 ± 1 kcal/mol


reactant: C=C/C(=C/C(C)=O)ON
product: C=CC1=CC(C)(O)NO1
reaction energy: -6 ± 1 kcal/mol

reactant: C=C/C(=C/C(C)=O)ON
product: C=CC(=O)C(N)C(C)=O
reaction energy: -45 ± 1 kcal/mol

reactant: C=C/C(=C/C(C)=O)ON
product: CC(=O)C1CC=C1ON
reaction energy: 9 ± 1 kcal/mol

reactant: C=C/C(=C/C(C)=O)ON
product: CC=C=CC(C)=O.N=O
reaction energy: 39 ± 2 kcal/mol